Calculated barriers (gas phase, no zero-point energy; relative to separate molecules)

reaction, barrier (eV)
CN(C)NCO.ClC1=CCS[C]1>>CN(C)NCOC1SCC=C1Cl,0.57 ± 0.04
CN(C)NCO.ClC1=CCS[C]1>>CN(C)NCO.Clc1ccsc1,0.69 ± 0.04
BC(=C)C(C)(N)CCC>>[BH2-]=C1C[NH2+]C1(C)CCC,2.02 ± 0.03
BC(=C)C(C)(N)CCC>>B[C@H](C)C[C@@](C)(N)C=C,2.21 ± 0.03
BC(=C)C(C)(N)CCC>>BC(=C)C(=C)CCC.N,3.17 ± 0.03
BC(=C)C(C)(N)CCC>>BC(=C)/C(C)=C\CC.N,3.26 ± 0.03
BC(=C)C(C)(N)CCC>>B[C@H]1C[C@@H](C)C[C@]1(C)N,3.48 ± 0.03
BC(=C)C(C)(N)CCC>>BC(=C)C(=N)CCC.C,3.71 ± 0.09
BC(=C)C(C)(N)CCC>>BC(=C)C(C)=N.CCC,4.43 ± 0.03
FCNC1CN1>>C=NC1CN1.F,1.97 ± 0.02
FCNC1CN1>>NC/C=N/CF,2.33 ± 0.02
FCNC1CN1>>N=CCNCF,2.47 ± 0.09
FCNC1CN1>>CC(=N)NCF,2.68 ± 0.09
FCNC1CN1>>C1=NC1.NCF,2.81 ± 0.02
FCNC1CN1>>NC[CH-]/[NH+]=C/F,2.87 ± 0.02
FCNC1CN1>>CN/C=N/CF,3.70 ± 0.02